Computed reactions and their energies (gas phase, no zero-point energy; products apart; closed-shell steps only; ±0.8 kcal/mol)

# C=C(O)C[C@H]1N=C(C)C[C@H]1N

| product | reaction energy (kcal/mol) | kind |
|---|---|---|
| CC(=O)C[C@H]1N=C(C)C[C@H]1N | -11 | [1,3] hydrogen shift |
| C=C(O)CC(C=N)NC(=C)C | 21 |  |
| C=C=C[C@H]1N=C(C)C[C@H]1N.O | 32 | loss of water |
| C#CC[C@H]1N=C(C)C[C@H]1N.O | 33 | loss of water |

# CC1(CC=O)CCO1

| product | reaction energy (kcal/mol) | kind |
|---|---|---|
| C/C(=C/C=O)CCO | -10 |  |
| C/C(=C\C=O)CCO | -9 |  |
| C=C(C)CC=O.C=O | 14 | retro-[2+2] cycloaddition |
| C=CO.CC1=CCO1 | 36 |  |
| C=C(CC=O)CCO | -5 |  |
| C=C.CC(=O)CC=O | 6 | retro-[2+2] cycloaddition |
| CC1(/C=C\O)CCO1 | 4 | [1,3] hydrogen shift |
| CC1(CC=O)[CH-]C[OH+]1 | 85 | hydrogen shift |
| C/C(=C\CO)CC=O | -5 |  |

# C=C(O)C(=C=C(C)Cl)C(C)C

| product | reaction energy (kcal/mol) | kind |
|---|---|---|
| C/C(Cl)=C1/CC(O)=C1C(C)C | -7 | ring closure (ring of 4) |
| C/C(Cl)=C1\CC(O)=C1C(C)C | -8 | ring closure (ring of 4) |
| C=C(O)C(C#CC)=C(C)C.Cl | 15 | loss of hydrogen chloride |
| C=C=O.CC(C)C#CC(C)Cl | 21 | loss of ketene |
| C=C(Cl)C1=C(C(C)C)C1(C)O | 15 |  |
| CC(=O)C(=C=C(C)Cl)C(C)C | -12 | [1,3] hydrogen shift |
| CC/C(O)=C(\C#CCl)C(C)C | 8 | [1,5] shift of a group |